Isomers by computed energy, kcal/mol (electronic energies, gas phase; best shapes found)

isomer,energy
NC1=CP(F)[C@@H](Br)O[C@@H]1Br,0
NC1=CP(Br)[C@H](F)O[C@@H]1Br,3 ± 1
N=C1CP(Br)[C@H](F)O[C@@H]1Br,6 ± 1
NC1=COC(F)(Br)P(Br)C1,6 ± 1
N[C@]1(Br)C=P[C@H](F)O[C@@H]1Br,30 ± 1

isomer,energy
OC1=C(CF)CCC1,0
C=C(CF)C(=O)CC,4 ± 1
C=C/C(O)=C(\C)CF,14 ± 1
C=C(CF)C1(O)CC1,28 ± 1
CC1(CF)OC12CC2,43 ± 1

isomer,energy
C/C=C/CC(C#N)=C(C)C,0
C=CCCC(C#N)=C(C)C,2 ± 1
C=C(C)[C@]1(C#N)CC[C@@H]1C,9 ± 1

isomer,energy
CCC(=O)COC,0
C/C=C(/O)COC,10 ± 1
CC/C(O)=C\OC,12 ± 1

isomer,energy
N/C=C\C(F)Br,0
N=CCC(F)Br,1 ± 1
N=CC(F)CBr,2 ± 1

isomer,energy
C=C(/N=C/C)OC(C)=O,0
C=C=NC(C)OC(C)=O,6 ± 1
C=C=NC(C)OC(=C)O,33 ± 1

isomer,energy
C=C(/C=N/C)C(=C)NC,0
C=C1C(=C)N(C)C1NC,14 ± 1
C=C1N(C)[C@H]2N(C)[C@@]12C,33 ± 1

isomer,energy
C=C1CC(CC)CC1=N,0
CC1CCC=C=C(N)C1,28 ± 1
C#CC(=N)CC(C)CC,32 ± 1

isomer,energy
S=C=C=C=C1C=N1,0
S=C=C1C#CC=N1,17 ± 1
S=C1N=CC2=C=C12,26 ± 2

isomer,energy
C=C1CCCC=C1F,0
C=C=C(F)C1(C)CC1,45 ± 1
C=CC1(F)CC12CC2,47 ± 1
C=CC1(F)C=C1CC,48 ± 1
C/C=C(\F)CC1=CC1,54 ± 1
C/C=C(/F)CC1=CC1,56 ± 1